Calculated reactions, lowest barriers found (gas phase, electronic energies; reactants and products apart; closed-shell steps only)

From C1=C[C@@H]2CO[C@H]12.CNC#CF

| product | barrier (kJ/mol) | reaction energy (kJ/mol) | kind |
|---|---|---|---|
| CN=C=C(F)[C@@H]1C[C@H]2OC[C@H]21 | 51 ± 3 | -243 ± 3 | addition |
| CN=C=C(F)[C@@H]1C[C@@H]2CO[C@@H]21 | 76 ± 3 | -241 ± 3 | addition |


From NC1CC2(CS1)OCCO2

| product | barrier (kJ/mol) | reaction energy (kJ/mol) | kind |
|---|---|---|---|
| N=CCC1(CS)OCCO1 | 212 ± 3 | 60 ± 3 |  |
| N/C=C/C1(CS)OCCO1 | 241 ± 3 | 64 ± 3 |  |
| NC1CC(OCCO)=CS1 | 278 ± 3 | 68 ± 3 |  |
| [S-]C1CC2(C[NH2+]1)OCCO2 | 309 ± 3 | 111 ± 3 | [1,3] shift of a group |
| CC=O.NC1CC(=O)CS1 | 343 ± 3 | 25 ± 3 | loss of acetaldehyde |
| C=CO[C@]1(O)CS[C@H](N)C1 | 354 ± 3 | 33 ± 3 |  |
| CC1(CSC=N)OCCO1 | 439 ± 3 | 44 ± 3 |  |


From N[C@]1(Cl)CN[C@@H]1S

| product | barrier (kJ/mol) | reaction energy (kJ/mol) | kind |
|---|---|---|---|
| N[C@]1(Cl)C[NH2+][C@@H]1[S-] | 121 ± 2 | 56 ± 2 | [1,3] hydrogen shift |
| [NH3+][C-](Cl)CNC=S | 190 ± 2 | 126 ± 2 |  |
| NCC(N)(Cl)C=S | 220 ± 2 | -34 ± 2 |  |
| [NH3+][C-](Cl)C/N=C/S | 296 ± 2 | 195 ± 2 |  |


From CC[Si@H](CSCl)[C@@H](C)[C@H](N)F

| product | barrier (kJ/mol) | reaction energy (kJ/mol) | kind |
|---|---|---|---|
| C=S.CC[Si@H](Cl)[C@@H](C)[C@H](N)F | 183 ± 3 | -32 ± 3 |  |
| CC[Si@H](CSCl)[C@@H](C)C=N.F | 189 ± 3 | 66 ± 3 | loss of hydrogen fluoride |
| C=S.CC[Si@@H](Cl)[C@@H](C)[C@H](N)F | 228 ± 3 | -29 ± 3 |  |
| CC[Si@H](C=S)[C@@H](C)[C@H](N)F.Cl | 253 ± 9 | 72 ± 3 | loss of hydrogen chloride |
| C[C@@H]([C@H](N)F)[Si@@H]1CCSC1.Cl | 286 ± 9 | -12 ± 3 | loss of hydrogen chloride |
| C/C=[SiH]\[C@@H](C)[C@H](N)F.CSCl | 403 ± 3 | 222 ± 3 |  |
| CC[SiH](CC)CSCl.N=CF | 439 ± 3 | 87 ± 3 |  |


From B1NB[C@H]2NC[C@H]2S1

| product | barrier (kJ/mol) | reaction energy (kJ/mol) | kind |
|---|---|---|---|
| B1C=CSBN1.C=N | 217 ± 2 | 2 ± 3 | retro-[2+2] cycloaddition |
| [CH2-]/[NH+]=C/C1BNBS1 | 229 ± 9 | 84 ± 2 |  |
| BNBSC1C=NC1 | 230 ± 2 | 105 ± 2 |  |
| B1N[BH2-][S+]=C2CNC12 | 296 ± 3 | 164 ± 2 | hydrogen shift |
| SBNBC1=CCN1 | 312 ± 9 | 70 ± 2 |  |


From CNCC(N)(O)O

| product | barrier (kJ/mol) | reaction energy (kJ/mol) | kind |
|---|---|---|---|
| CNCC(N)=O.O | 143 ± 2 | -8 ± 2 | loss of water |
| CNCC(=O)O.N | 153 ± 2 | 1 ± 2 | loss of ammonia |
| CNCC(=N)O.O | 217 ± 2 | 43 ± 2 | loss of water |
| CNC.NC(=O)O | 316 ± 2 | -17 ± 2 | loss of dimethylamine |


From N#C/N=C1/CN=NO1

| product | barrier (kJ/mol) | reaction energy (kJ/mol) | kind |
|---|---|---|---|
| C=C=NC#N.N#[N+][O-] | 244 ± 3 | 109 ± 3 | retro-[3+2] cycloaddition |


From N=CC(=O)F.O=CC(=O)S

| product | barrier (kJ/mol) | reaction energy (kJ/mol) | kind |
|---|---|---|---|
| NC(OC(=S)C=O)C(=O)F | 43 ± 3 | -45 ± 3 | addition |
| N=CC(O)(F)OC(=S)C=O | 81 ± 3 | 6 ± 3 | addition |
| N=CC(O)(F)SC(=O)C=O | 182 ± 3 | -15 ± 3 | addition |